[1,3] hydrogen shift: 10 computed examples (electronic energies, gas phase; closed-shell steps only)

reaction energy, barrier in kJ/mol
C/C=C(S)/N=C/CN | C/C=C([S-])/[NH+]=C/CN | 64 ± 2 | 133 ± 2
CCC(C)(O)/C(C)=N\NS | CCC(C)(O)/C(C)=[NH+]\N[S-] | 93 ± 3 | 137 ± 3
C=CNCS | C=C[NH2+]C[S-] | 123 ± 1 | 157 ± 2
CS(=O)(=O)CC(=O)CB(O)O | CS(=O)(=O)C/C(O)=C/B(O)O | 3 ± 3 | 269 ± 3
NC/C(=C/O)CC=O | NCC(C=O)CC=O | -30 ± 2 | 282 ± 2
CC(C)CC(=O)CN | CC(C)C/C(O)=C\N | 52 ± 2 | 286 ± 2
C#CCC(=O)CNC(C)=O | C#CCC(=O)CNC(=C)O | 105 ± 3 | 288 ± 3
N=C(CF)NCO | N/C(=C/F)NCO | 58 ± 2 | 289 ± 2
C=C(S)CC(C)(N)C(C)(C)O | C=C(S)[CH-]C(C)([NH3+])C(C)(C)O | 259 ± 3 | 290 ± 3
O=C(COC(F)(F)F)Cc1ccc(Cl)cc1 | O=C(/C=C1\C=CC(Cl)=CC1)COC(F)(F)F | 114 ± 5 | 377 ± 5